Computed activation energies (gas phase, no zero-point energy; closed-shell steps only; from a machine-learned potential)

reaction, barrier (kJ/mol)
C#C[C@H]1C[C@H]1c1ccccc1>>C1=CCC=C2C=CC=CC2C=1,147 ± 2
CC(N)c1ccc(C(F)(F)F)cc1>>N[C@H]1C[C@@]12C=C[C@@H](C(F)(F)F)C=C2,368 ± 4